Substituent effects on [R]COC(C)=O with hydrogen cyanide (addition), calculated (gas phase, electronic energies; relative to separate molecules; lowest routes found; from a machine-learned potential, ±0.7 kcal/mol)

R = isopropyl: C#N.CC(=O)OCC(C)C → C=C(OC=N)OCC(C)C

| R | barrier (kcal/mol) | reaction energy (kcal/mol) |
|---|---|---|
| dimethylamino | 48.3 | 22.1 |
| H | 47.9 | 22.9 |
| acetamido | 52.9 | 22.9 |
| methylthio | 48.2 | 21.6 |
| fluoromethyl | 48.7 | 21.4 |
| isopropyl | 47.7 | 21.9 |
| carboxymethyl | 46.8 | 20.4 |
| cyclopropyl | 48.4 | 20.9 |
| 2-oxopropyl | 47.9 | 22.6 |